Loss of hydrogen fluoride, calculated reaction energy (gas phase, electronic energies; products apart; closed-shell steps only; from a machine-learned potential, ±3 kJ/mol)

reaction energy in kJ/mol
BC/C=C(\Cl)[C@@H](C)[C@@H](N)F → BC/C=C(\Cl)C(C)C=N.F: +71
C/C=C(/C)C(C)(F)SCC → C=C/C(C)=C(\C)SCC.F: +44
COC(C)(C)OC(=O)F → CC1(C)OCC(=O)O1.F: -3
CCC(C)(C)C(F)(F)F → CC1C(C)(C)C1(F)F.F: +156